Loss of hydrogen sulfide, calculated reaction energy (gas phase, electronic energies; products apart; closed-shell steps only; machine-learned potential, ±0.6 kcal/mol)

reaction energy in kcal/mol
- C/C(=C/N)C(C)(F)S → C/C(F)=C(\C)C=N.S: 17.8
- N=CCCC(N)S → N=CCCC=N.S: 16.3
- CC1=C(CS)CC=C1 → C=C1C=CCC1=C.S: 21.9
- SC1(Cl)OCOC[SiH2]1 → ClC1=[SiH]COCO1.S: 40.4
- C=C(N)[C@@H](S)[C@H](C)SC → C=C(N)/C=C(/C)SC.S: 16.8
- C[C@@H]1N[C@]2(S)[C@@H](N)[C@@H]2S1 → CC1NC(C=N)=CS1.S: -0.4
- CC[C@@](C)(N)[C@@](N)(O)S → CCC(C)(N)C(N)=O.S: -8.9
- CCC(=S)CCS → C=CC(=S)CC.S: 18.5
- C=C[C@@](N)(S)[C@H](O)Cl → C=CC(=N)C(O)Cl.S: 14.8
- CP([C@H](Cl)CN)[C@@H](F)NCS → C=N[C@H](F)P(C)[C@H](Cl)CN.S: 19.9
- CC(CS)C(C)(C)CCl → C=C(C)C(C)(C)CCl.S: 17.0
- C[C@@H](S)[C@H]1CSCCO1 → C=CC1CSCCO1.S: 22.8